Easiest reactions found, calculated (gas phase, no zero-point energy; products apart, ions in contact)

reactant: NC1NCOCO1
product: N/C=N/COCO
barrier: 40.9 ± 0.5 kcal/mol
reaction energy: 2.0 ± 0.5 kcal/mol

reactant: NC1NCOCO1
product: C=N.C=O.NC=O
barrier: 46.9 ± 0.5 kcal/mol
reaction energy: 27.8 ± 0.5 kcal/mol

reactant: NC1NCOCO1
product: N=CNCOCO
barrier: 50.1 ± 0.5 kcal/mol
reaction energy: 4.3 ± 0.5 kcal/mol

reactant: NC1NCOCO1
product: C=NC(N)OCO
barrier: 67.7 ± 0.5 kcal/mol
reaction energy: 11.1 ± 0.5 kcal/mol

reactant: NC1NCOCO1
product: N=C1NCOCO1.[H][H]
barrier: 83.8 ± 0.5 kcal/mol
reaction energy: 23.9 ± 0.5 kcal/mol

---

reactant: O/C=C1/CON(S)C1
product: O/C=C(/CO)CN=S
barrier: 37.8 ± 0.6 kcal/mol
reaction energy: -16.0 ± 2.1 kcal/mol

reactant: O/C=C1/CON(S)C1
product: [O-]C/C(=C/O)CN=[SH+]
barrier: 38.4 ± 2.1 kcal/mol
reaction energy: 33.0 ± 2.1 kcal/mol

---

reactant: C/N=C(/SOO)C(=C=O)PN
product: C/N=C(/[S+]=O)C(=C=O)PN.[OH-]
barrier: 12.8 ± 2.2 kcal/mol
reaction energy: 10.5 ± 2.1 kcal/mol

reactant: C/N=C(/SOO)C(=C=O)PN
product: C=N/C(SOO)=C(\C=O)PN
barrier: 33.0 ± 0.8 kcal/mol
reaction energy: 11.0 ± 0.8 kcal/mol

reactant: C/N=C(/SOO)C(=C=O)PN
product: C/N=C(\C=C=O)SOO.N=P
barrier: 66.4 ± 0.8 kcal/mol
reaction energy: 40.4 ± 0.8 kcal/mol